Easiest reactions found, calculated (gas phase, no zero-point energy; ±0.6 kcal/mol)

{"reactant": "C=CCC(CF)C(=O)[O-]", "reactions_kcal_mol": [{"product": "C=CC/C(CF)=C(\\[O-])O", "barrier": 54.0, "reaction_energy": 18.5, "type": "[1,3] hydrogen shift"}, {"product": "C=CC/C(CF)=C(/[O-])O", "barrier": 55.0, "reaction_energy": 19.2, "type": "[1,3] hydrogen shift"}, {"product": "CC1CC(CF)=C([O-])O1", "barrier": 58.6, "reaction_energy": 9.9}, {"product": "C=CCO/C([O-])=C/CF", "barrier": 61.2, "reaction_energy": 32.6, "type": "[3,3] sigmatropic shift"}]}